[R]CC(N)=O with vinyl alcohol (addition): computed barriers for 5 substituents R (gas phase, no zero-point energy; relative to separate molecules; closed-shell steps only; lowest routes found; from a machine-learned potential, ±0.7 kcal/mol)

R = acetamido: C=CO.CC(=O)NCC(N)=O → CC(=O)NCC(=N)OCCO

barrier, kcal/mol
C=CO.NC(=O)C[SiH3] → N=C(C[SiH3])OCCO: 50.8
C=CO.NC(=O)CC1CO1 → N=C(CC1CO1)OCCO: 54.2
C=CO.COC(=O)CC(N)=O → COC(=O)CC(=N)OCCO: 55.8
C=CO.CC(=O)NCC(N)=O → CC(=O)NCC(=N)OCCO: 59.7
C=CO.CC(N)=O → CC(=N)OCCO: 60.0